[R]CN with formaldehyde oxide (addition): calculated barriers against R (gas phase, no zero-point energy; relative to separate molecules; lowest routes found; from a machine-learned potential, ±0.5 kcal/mol)

R = bromo: C=[O+][O-].NCBr → OOCNCBr

| R | barrier relative to R = H (kcal/mol) | reaction energy (kcal/mol) |
|---|---|---|
| fluoro | +5 | -52 |
| vinyl | -1 | -52 |
| H | 0 | -52 |
| formyl | +2 | -51 |
| bromo | +4 | -50 |
(R = H: -6 kcal/mol)